Isomers by computed energy, kJ/mol (gas phase, electronic energies; best shapes found)

isomer,energy
CC(=P)NCS,0
CC1(P)NCS1,50 ± 2
C/C(P)=[NH+]/C[S-],101 ± 2
C=[NH+]C(C)(P)[S-],117 ± 2
C/C(P)=[NH+]\C[S-],119 ± 2

---

isomer,energy
CCC(CC)/C(C#N)=C\N,0
CC[C@H](/C=C\N)[C@@H](C)C#N,13 ± 3
CC[C@@H]1/C(=C\N)C(=N)[C@@H]1C,88 ± 3
C/C=C([NH-])/C(C=[NH2+])=C\CC,259 ± 9

---

isomer,energy
C/C(CC=O)=N\N,0
C=C(CCO)N=N,75 ± 2
C=C1CCON1N,161 ± 2

---

isomer,energy
N=C1C(=S)OP1C=O,0
O=C/P=C1/NSC1=O,55 ± 2
O=CP12=C3NSC31O2,220 ± 2

---

isomer,energy
C/C(C=N)=N\C(=O)Br,0
OCC1C=NC(Br)=N1,34 ± 2
N=CC1COC(Br)=N1,47 ± 2
N=CC1CN1C(=O)Br,82 ± 2
Br[C@@]12N=C[C@@H](CO1)N2,87 ± 2

---

isomer,energy
C[C@@]1(O)CC[C@](C)(F)C1,0
CC(=O)CCC(C)(C)F,10 ± 3
CCC(C)(F)CC(C)=O,17 ± 3
C[C@H]1CC[C@@](C)(O)[C@H]1F,18 ± 3

---

isomer,energy
C=C(S)CNSC(C)=O,0
C=C1SNCC1(S)CO,33 ± 3
C[C@@]12OC[C@]1(S)CNS2,35 ± 3
COC1(C)SNCC1=S,51 ± 3
CC1OCC(=S)CNS1,55 ± 3
CNSC1(C)OCC1=S,115 ± 3

---

isomer,energy
C=C1[C@@H]2C(=N)S[C@H]12,0
C=C(C#CN)C=S,4 ± 2
C=C1C=C1C(N)=S,24 ± 2
CC1=C2C(=N)SC12,146 ± 2
C=C1C2=C(N)SC12,156 ± 2

---

isomer,energy
C=CC(F)=C=CC(=O)F,0
O=C(F)C#CC1(F)CC1,50 ± 3
O=C(F)C(F)=C=C1CC1,76 ± 3
O=C1C(F)=C1C1(F)CC1,147 ± 3
FC1=C=C=C(F)OCC1,208 ± 3
OC(F)=C=C1[C@@H]2C[C@]12F,260 ± 3

---

isomer,energy
Nc1[nH]ccc1O,0
NC1=NC=CC1O,30 ± 2
NC1N=CC=C1O,33 ± 2
N=C/C=C(/O)C=N,70 ± 2